Calculated reactions (electronic energies, gas phase; relative to separate molecules; closed-shell steps only)

reaction, barrier (kJ/mol)
C#C/C=C\C(C)=O.c1cc[nH]c1 >> C/C(O)=C/C=C=CC1C=CC=N1  88 ± 4
C/C=C/C(=O)CCO >> C=C(O)/C=C/C.C=O  172 ± 1
C/C=C/C(=O)CCO >> CC1CC(=O)CCO1  239 ± 1
C/C=C/C(=O)CCO >> C=CO.CCC=C=O  276 ± 8
C/C=C/C(=O)CCO >> CCC1OCCC1=O  280 ± 1
C/C=C/C(=O)CCO >> C=CC(=O)/C=C/C.O  280 ± 1
C/C=C/C(=O)CCO >> C/C=C/C(O)=C/CO  296 ± 1
C/C=C/C(=O)CCO >> C=C/C=C(/O)CCO  378 ± 1
C/C=C/C(=O)CCO >> C/C=C/C(C)=O.C=O  398 ± 1
N#CC1=C(N)N1.NCC(=O)S >> N#C[C@]1([C@](O)(S)CN)N=C1N  -9 ± 3
N#CC1=C(N)N1.NCC(=O)S >> N#CC1=C(NC(=O)CN)N1.S  180 ± 3
C=CC(=O)CCN.S >> NCC/C(O)=C/CS  97 ± 2
C=CC(=O)CCN.S >> C=CC(O)(S)CCN  155 ± 2
C=CC(=O)CCN.S >> CC(S)C(=O)CCN  198 ± 3
C=CC(=O)CCN.S >> NCCC(=O)CCS  214 ± 2
CNNC(O)N=C=O >> CNNC=O.N#CO  100 ± 2
CNNC(O)N=C=O >> CNN/C=N/C(=O)O  146 ± 2
CNNC(O)N=C=O >> CN1NC(O)NC1=O  261 ± 2
CNNC(O)N=C=O >> CNN.O=C=NC=O  298 ± 2
COCCC(Cl)C#CS >> COCCC(Cl)C=C=S  192 ± 3
COCCC(Cl)C#CS >> COCCC=C=C=S.Cl  198 ± 3
COCCC(Cl)C#CS >> COC/C=C\C#CS.Cl  217 ± 3
COCCC(Cl)C#CS >> COCCC=C=C(S)Cl  221 ± 3
COCCC(Cl)C#CS >> COC/C=C/C#CS.Cl  233 ± 3
COCCC(Cl)C#CS >> C.O=CCC(Cl)C#CS  390 ± 9
CN1C2=N[C@H]2C[C@H]1O >> C/N=C1\NC1CC=O  74 ± 2
CN1C2=N[C@H]2C[C@H]1O >> C/N=C1C=N/1.C=CO  141 ± 2
CN1C2=N[C@H]2C[C@H]1O >> CN1C(=N)C=CC1O  207 ± 2
C=CC(=O)CCC#N.C=CO >> N#CCCC(=O)CCCC=O  84 ± 3
C=CC(=O)CCC#N.C=CO >> C=CC(=O)CCC(=N)CC=O  103 ± 3
C=CC(=O)CCC#N.C=CO >> C=COC/C=C(\O)CCC#N  112 ± 3
C=CC(=O)CCC#N.C=CO >> C=COCCC(=O)CCC#N  190 ± 3
C=CC(=O)CCC#N.C=CO >> C=C/C(=C/CC#N)OCCO  196 ± 3
C=CC(=O)CCC#N.C=CO >> CC(O)/C=C\C(=O)CCC#N  223 ± 3
C=CC(=O)CCC#N.C=CO >> C=COC(C)C(=O)CCC#N  230 ± 3
C#CCC(C)(O)C#N >> C=C=C.CC(=O)C#N  195 ± 2
C#CCC(C)(O)C#N >> C=C=CN=C=C(C)O  228 ± 2
C#CCC(C)(O)C#N >> C#CCC(C)=O.[C-]#[NH+]  264 ± 2
C#CCC(C)(O)C#N >> C#C/C=C(\C)C#N.O  292 ± 2
C#CCC(C)(O)C#N >> C=C1CC(C)(C#N)O1  319 ± 3
C#CCC(C)(O)C#N >> C.C#CCC(=O)C#N  403 ± 2
O=C(N/N=C/O)NC(S)CCl >> N=C(O)N/N=C/O.S=CCCl  161 ± 3
O=C(N/N=C/O)NC(S)CCl >> O=C(N/N=C/O)[NH2+]C([S-])CCl  184 ± 3
O=C(N/N=C/O)NC(S)CCl >> [O-]/C(=N\N=C\O)[NH2+]C(S)CCl  194 ± 3
C=CC(=O)CC.F >> CC/C(O)=C/CF  96 ± 2
C=CC(=O)CC.F >> C=CC(O)(F)CC  136 ± 2
C=CC(=O)CC.F >> CCC(=O)CCF  195 ± 2
C=CC(=O)CC.F >> CCC(=O)C(C)F  207 ± 2
C=CC(=O)CC.F >> C=C.CCC(=O)F  249 ± 2
C=CC(=O)CC.F >> C=CC(=O)F.CC  280 ± 2
CCC(N)=C=C=NO >> CCC(=N)C#CNO  194 ± 2
CCC(N)=C=C=NO >> CCC(=N)C=C=NO  197 ± 2